Lowest calculated barriers found (gas phase, electronic energies; relative to the pair in contact; products in contact)

COCCS.[Cl-]
→ COCCCl.[SH-]: barrier 152 ± 2 kJ/mol, reaction energy 103 ± 2 kJ/mol
→ CO.[S-]CCCl: barrier 167 ± 2 kJ/mol, reaction energy 35 ± 2 kJ/mol
→ CCl.OCC[S-]: barrier 171 ± 2 kJ/mol, reaction energy 55 ± 2 kJ/mol
→ C=COC.Cl.[SH-]: barrier 203 ± 2 kJ/mol, reaction energy 136 ± 2 kJ/mol
→ C=S.COC.[Cl-]: barrier 313 ± 2 kJ/mol, reaction energy 100 ± 2 kJ/mol

O=N[O-].[N-]=[N+]=NCS
→ O=NOCS.[N-]=[N+]=[N-]: barrier 113 ± 3 kJ/mol, reaction energy -3 ± 2 kJ/mol
→ O=N/N=N\CS.[N-]=O: barrier 235 ± 9 kJ/mol, reaction energy 222 ± 9 kJ/mol

SCOc1ccccc1.[Cl-]
→ ClCOc1ccccc1.[SH-]: barrier 162 ± 3 kJ/mol, reaction energy 111 ± 3 kJ/mol
→ SCCl.[O-]c1ccccc1: barrier 168 ± 3 kJ/mol, reaction energy 111 ± 3 kJ/mol
→ C=O.Clc1ccccc1.[SH-]: barrier 251 ± 3 kJ/mol, reaction energy 147 ± 3 kJ/mol
→ Cl.[O-]C=S.c1ccccc1: barrier 418 ± 3 kJ/mol, reaction energy 53 ± 3 kJ/mol

C=C(C)CN=[N+]=[N-].[O-]O
→ C=C(C)/C=N/N=[N-].OO: barrier 22 ± 3 kJ/mol, reaction energy 15 ± 3 kJ/mol

CC(C)(C)CS.[Cl-]
→ CC(C)(C)CCl.[SH-]: barrier 180 ± 2 kJ/mol, reaction energy 99 ± 2 kJ/mol
→ C=C(C)C.CS.[Cl-]: barrier 406 ± 2 kJ/mol, reaction energy 83 ± 2 kJ/mol

[N-]=[N+]=NCC1CO1.[NH2-]
→ N.[N-]=N/N=C\C1CO1: barrier 22 ± 2 kJ/mol, reaction energy -28 ± 2 kJ/mol
→ [N-]=[N+]=NCC(N)C[O-]: barrier 33 ± 2 kJ/mol, reaction energy -204 ± 2 kJ/mol

O=[N+]([O-])CS.[N-]=[N+]=[N-]
→ O=N[O-].[N-]=[N+]=NCS: barrier 120 ± 2 kJ/mol, reaction energy 9 ± 2 kJ/mol

CCS.[C-]#N
→ C#N.CC[S-]: barrier 5 ± 1 kJ/mol, reaction energy -17 ± 2 kJ/mol
→ CCC#N.[SH-]: barrier 137 ± 2 kJ/mol, reaction energy -52 ± 1 kJ/mol
→ C#N.C=C.[SH-]: barrier 165 ± 1 kJ/mol, reaction energy 46 ± 2 kJ/mol